Isomers, calculated energies in kJ/mol (gas phase, no zero-point energy; best shapes found; machine-learned potential, ±2 kJ/mol)

isomer,energy
C=C[C@@H]1OC[C@H]1F,0
FCCC1=CCO1,7
CCC1=C(F)CO1,25
FC1COC12CC2,33
OCC(F)C1=CC1,92
F[C-]1C[OH+]C12CC2,415

---

isomer,energy
C/C(Br)=C1/CC=C(N)OC1,0
C/C(Br)=C1\CO/C(=C/N)C1,34
C/C(Br)=C(\CO)CC#CN,147
C/C(Br)=C1\COC([C]N)C1,153
C[C@@H](Br)[C@]1(CO)CC1=C=N,155